Easiest reactions found, calculated (gas phase, no zero-point energy; reactants and products apart; closed-shell steps only)

product, barrier, reaction energy (kcal/mol)

CC([SiH3])N(C)C(=O)CF
C[C@H]1[SiH2]O[C@H](CF)N1C	59.8 ± 0.6	-17.5 ± 0.6
C/N=C(/O)CF.C=C[SiH3]	60.5 ± 0.6	32.4 ± 0.6
CC([SiH3])N(C)/C(O)=C\F	65.3 ± 0.6	30.2 ± 0.6
C/N=C(\O)CF.C=C[SiH3]	67.3 ± 0.6	30.6 ± 0.6
CC[SiH2]N(C)C(=O)CF	73.2 ± 0.6	-25.9 ± 0.6
CC([SiH2-])/[N+](C)=C(/O)CF	82.0 ± 0.7	66.3 ± 0.6
C=C[SiH3].CNC(=O)CF	86.7 ± 0.6	14.5 ± 0.6
C=NC(C)[SiH3].O=CCF	90.2 ± 0.6	38.2 ± 0.6

* * *

C[BH-]1C[N+]1(C)C#CCOC=O
C=C=C[N+]1(C)C[BH-]1C.O=C=O	52.8 ± 0.8	-26.4 ± 0.8

* * *

C=C=C(N=O)C(C)(N)N
C=C1ON=C1C(C)(N)N	27.7 ± 0.6	-18.4 ± 0.6
C=C(N)/C(N=O)=C(\C)N	32.6 ± 0.6	-31.3 ± 0.6
C=C=C(N=O)C(C)=N.N	56.1 ± 0.6	12.3 ± 0.6

* * *

C=C1ONC1=C=S.CN1N2CSCN12
C=C1ON=C1C=S.CN1N2CSCN12	40.9 ± 2.2	-18.7 ± 1.0